Calculated reactions (gas phase, electronic energies; relative to the pair in contact; ±3 kJ/mol)

NCC(=O)C=[CH2:1].[O-][N+]([O-])=[CH2:2] → NC/C([O-])=C\[CH2:1][CH2:2][N+](=O)[O-] (addition): formed C1-C2; barrier 32 kJ/mol